Computed reactions and their energies (gas phase, no zero-point energy; reactants and products apart; closed-shell steps only; from a machine-learned potential)

CC(C)(Cl)C1(N)CC1
* CC1(C)CCC1=N.Cl, reaction energy +10.1 ± 0.6 kcal/mol
* C=C(C)C1(N)CC1.Cl, reaction energy +21.0 ± 0.6 kcal/mol
* CCC(=N)C(C)(C)Cl, reaction energy -12.1 ± 0.6 kcal/mol
* C=CC(N)C(C)(C)Cl, reaction energy -5.0 ± 0.6 kcal/mol
* CC(C)(Cl)C1([NH3+])[CH-]C1, reaction energy +74.2 ± 0.6 kcal/mol
* CC(C)Cl.N=C1CC1, reaction energy +33.8 ± 0.6 kcal/mol

CB1CCOC(N(C)C)=C1C
* CB(CC=O)/C(C)=C/N(C)C, reaction energy +9.2 ± 0.8 kcal/mol

C=C1[C@H](CF)C[C@@]1(C)F
* C=C1CC(CF)C1=C.F, reaction energy +15.9 ± 0.6 kcal/mol
* C=C1CC(C)(F)C1=C.F, reaction energy +10.8 ± 0.6 kcal/mol
* CC1=C(CF)C(CF)C1, reaction energy +3.4 ± 0.6 kcal/mol
* C=C1C[C@H](F)C[C@@]1(C)F, reaction energy -22.5 ± 0.6 kcal/mol
* C=C1[C@@H]2CC[C@@]1(F)C2.F, reaction energy +7.3 ± 0.6 kcal/mol
* C=C1C[C@H](F)C[C@H]1CF, reaction energy -18.3 ± 0.6 kcal/mol

CCC1(N)C=C1.N#CCC(N)=S
* CC[C@]1(N)C[C@H]1N=C=CC(N)=S, reaction energy -23.9 ± 0.9 kcal/mol
* CC[C@]1(N)C[C@@H]1NC(=S)CC#N, reaction energy -45.0 ± 0.9 kcal/mol

C/N=C(Cl)/C(=N\C)NC
* C=N/C(NC)=C(/Cl)NC, reaction energy +12.7 ± 0.6 kcal/mol
* C=NC(Cl)(/C=N/C)NC, reaction energy +9.5 ± 0.6 kcal/mol
* C=NC(=C=NC)NC.Cl, reaction energy +41.1 ± 0.6 kcal/mol
* C/N=C(\Cl)C(=N)N(C)C, reaction energy -0.6 ± 0.6 kcal/mol

CC(O)(P)CN.N=CC#CN=S
* CC(O)(P)C[NH2+]C(=C=N[S-])C=N, reaction energy -38.8 ± 2.2 kcal/mol
* CC(O)(CN)PNC=C=CN=S, reaction energy -35.9 ± 2.2 kcal/mol

C/C(=C\CF)NO
* C/C(CCF)=[NH+]/[O-], reaction energy -5.5 ± 0.5 kcal/mol
* C=CC(=C)NO.F, reaction energy +10.6 ± 0.5 kcal/mol
* CC(=N)C(O)CF, reaction energy -41.8 ± 0.5 kcal/mol
* C/C(CCF)=N\O, reaction energy -15.0 ± 0.5 kcal/mol
* C[C@]1(O)N[C@@H]1CF, reaction energy -24.4 ± 0.5 kcal/mol
* C=C=C(C)NO.F, reaction energy +25.4 ± 0.5 kcal/mol

CCC(=O)OCCF
* C=CF.CCC(=O)O, reaction energy +14.4 ± 0.6 kcal/mol
* C=COC(=O)CC.F, reaction energy +11.9 ± 0.6 kcal/mol
* C/C=C(/O)OCCF, reaction energy +28.6 ± 0.6 kcal/mol
* CC=C=O.OCCF, reaction energy +40.6 ± 0.6 kcal/mol

CCC(=O)NCC(C)C
* C=C(C)C.CCC(=N)O, reaction energy +29.1 ± 0.6 kcal/mol
* C/C=C(\[O-])[NH2+]CC(C)C, reaction energy +43.8 ± 0.6 kcal/mol
* CC.CC(C)CN=C=O, reaction energy +17.8 ± 0.6 kcal/mol
* C=C(C)C.CCC(N)=O, reaction energy +17.9 ± 0.6 kcal/mol
* C=N.CCC(=O)C(C)C, reaction energy +36.6 ± 0.6 kcal/mol

C=C[C@H]1[C@H](Cl)N1OC=N
* C=CC1=NC1Cl.NC=O, reaction energy -32.5 ± 0.6 kcal/mol
* C/C=C\C(Cl)=N/OC=N, reaction energy -24.3 ± 0.6 kcal/mol
* C=CC1N=C1Cl.NC=O, reaction energy -26.6 ± 0.6 kcal/mol

C/C=C/C(=N\C)N(C)N
* C=N/C(=C\CC)N(C)N, reaction energy +9.8 ± 0.6 kcal/mol
* C=NC(/C=C/C)=N/C.N, reaction energy -5.8 ± 0.6 kcal/mol

C/C=C/C(C)(C)C(C)(C)N
* C/C=C/C(C)C.CC(C)=N, reaction energy +13.4 ± 0.7 kcal/mol